Calculated start, saddle point and product (electronic energies, gas phase; from a machine-learned potential, ±0.016 eV)

C=C=C1CCOC1=O → C#CC1=C(O)OCC1 ([1,5] hydrogen shift)

Reactant (Å):
C 0.58 -0.01 2.83
C 0.25 -0.07 1.57
C -0.09 -0.16 0.32
C -0.30 0.94 -0.69
C -0.18 0.16 -2.00
O -0.50 -1.21 -1.70
C -0.34 -1.46 -0.37
O -0.43 -2.56 0.09
H 1.62 -0.04 3.13
H -0.17 0.06 3.60
H -1.30 1.36 -0.59
H 0.43 1.74 -0.62
H 0.84 0.19 -2.40
H -0.87 0.49 -2.77

Transition state (Å), 2.22 eV above it:
C 0.43 -0.48 2.68
C 0.58 0.25 1.64
C 0.39 0.23 0.30
C -0.06 1.20 -0.74
C -0.36 0.23 -1.89
O -0.74 -1.02 -1.25
C -0.19 -1.04 -0.03
O -0.40 -1.98 0.76
H 1.04 -0.80 3.50
H -0.25 -1.36 1.92
H -0.96 1.74 -0.44
H 0.70 1.92 -1.03
H 0.54 0.04 -2.48
H -1.18 0.51 -2.53

Product (Å), at 0.85 eV:
C 0.93 0.25 2.87
C 0.54 0.17 1.72
C 0.09 0.03 0.40
C -0.11 1.10 -0.65
C -0.41 0.23 -1.88
O -0.81 -1.08 -1.38
C -0.37 -1.13 -0.12
O -0.50 -2.33 0.43
H 1.27 0.34 3.87
H -0.21 -2.26 1.35
H -0.94 1.76 -0.40
H 0.78 1.71 -0.81
H 0.49 0.07 -2.48
H -1.21 0.59 -2.51

Bond lengths, start to saddle to product (Å; atoms in order): C1–H10 1.08, 1.35, 3.14; O8–H10 4.39, 1.33, 0.96